CC(=O)CC(=O)Cl with 10 partners: lowest calculated barriers found (electronic energies, gas phase; relative to separate molecules; products apart, ions in contact; from a machine-learned potential, ±0.8 kcal/mol)

nitrone: CC(=O)CC1(Cl)OCN(C)O1, barrier 7.3 kcal/mol, ΔE -12.8 kcal/mol
trimethylamine: C/C([O-])=C\C(=O)Cl.C[NH+](C)C, barrier 4.1 kcal/mol, ΔE 1.3 kcal/mol
imidazole: C/C([O-])=C\C(=O)Cl.c1c[nH+]c[nH]1, barrier 11.0 kcal/mol, ΔE 9.1 kcal/mol
methanol: COC(=O)CC(C)=O.Cl, barrier 16.4 kcal/mol, ΔE -14.4 kcal/mol
phosphaethene: CPO/C(C)=C\C(=O)Cl, barrier 21.3 kcal/mol, ΔE -27.1 kcal/mol
methylamine: CNC(C)(O)CC(=O)Cl, barrier 24.5 kcal/mol, ΔE -13.9 kcal/mol
pyridine: C[C@]1(CC(=O)Cl)O[C@H]2C=C[C@@H]1C=N2, barrier 37.4 kcal/mol, ΔE 15.1 kcal/mol
pyrrole: CC(=O)CC(=O)n1cccc1.Cl, barrier 31.4 kcal/mol, ΔE -7.2 kcal/mol
acetic acid: CC(=O)OC(C)(O)CC(=O)Cl, barrier 8.4 kcal/mol, ΔE -9.8 kcal/mol
dimethylborane: CB(C)Cl.CC(=O)CC=O, barrier 10.4 kcal/mol, ΔE -28.9 kcal/mol